Isomers by computed energy, kcal/mol (gas phase, no zero-point energy; best shapes found; ±0.6 kcal/mol)

C/C(N)=C(/N)C=N  0.0
CC(=N)/C(N)=C\N  0.1
CC1(N)NC=C1N  21.1
CC1([NH3+])[N-]C=C1N  71.1

CC1=N[C@@]2(NS2)O[C@@H]1O  0.0
C=C1NC(=S)NOC1O  8.6
CC1=NC(S)=NOC1O  14.7
CC1=NC(=S)NOC1O  15.7
C/C(C=O)=N/C(=S)NO  18.4
C=C1N=C(S)NOC1O  22.0
CC1=C(O)O[NH2+]C([S-])=N1  42.1